Calculated barriers (gas phase, electronic energies; relative to separate molecules; machine-learned potential)

From C=C(C)O.CP(C)C

| product | barrier (kJ/mol) |
|---|---|
| C=C(C)O[PH](C)(C)C | 118 ± 2 |

* * *

From C#[N+][O-].C/C=C/S(C)=O

| product | barrier (kJ/mol) |
|---|---|
| CC1C=NOC1S(C)=O | 56 ± 3 |
| CC1ON=CC1S(C)=O | 58 ± 3 |
| C/C=C/S(C)(=O)=CN=O | 77 ± 3 |
| CS[C@H]1[C@H](C)ON1C=O | 93 ± 3 |
| CC(C#[N+][O-])[CH-][S+](C)O | 154 ± 3 |

* * *

From C#C/C=C(\[O-])O

| product | barrier (kJ/mol) |
|---|---|
| C#CCC(=O)[O-] | 141 ± 1 |
| C#CC#C[O-].O | 205 ± 1 |

* * *

From COC/C=C(/C)C#N

| product | barrier (kJ/mol) |
|---|---|
| C=CC(C)C#N.C=O | 221 ± 2 |
| CO/C=C/C(C)=C=N | 255 ± 2 |